Calculated reactions, lowest barriers found (gas phase, no zero-point energy; reactants and products apart; from a machine-learned potential)

reaction, barrier, reaction energy (kcal/mol)
C#[N+][O-].CN(C)/C=C/B(O)O>>CN(C)[C@H]1ON=C[C@@H]1B(O)O,9.1 ± 0.8,-39.3 ± 0.8
C#[N+][O-].CN(C)/C=C/B(O)O>>CN(C)/C=C/C=N\OB(O)O,18.8 ± 0.8,-62.3 ± 0.8
C#[N+][O-].CN(C)/C=C/B(O)O>>C[N+](C)(/C=N\[O-])/C=C/B(O)O,20.9 ± 0.8,14.8 ± 0.8
C#[N+][O-].CN(C)/C=C/B(O)O>>[CH]N1O[C@H](N(C)C)[C@H]1B(O)O,47.4 ± 0.8,20.5 ± 0.8
C#[N+][O-].CN(C)/C=C/B(O)O>>C#N.CN(C)[C@H]1O[C@@H]1B(O)O,47.5 ± 0.8,-29.0 ± 0.8
C#[N+][O-].CN(C)/C=C/B(O)O>>CN(/C=C/B(O)O)C/C=N\O,49.4 ± 2.1,-33.5 ± 0.8
CN(C)/C=C/C(C)(C)C.F>>CN(C)C(F)CC(C)(C)C,21.2 ± 0.7,-15.3 ± 0.7
CN(C)/C=C/C(C)(C)C.F>>CN(C)CC(F)C(C)(C)C,53.4 ± 0.7,-9.1 ± 0.7
CN(C)/C=C/C(C)(C)C.F>>CC(C)C.CN(C)/C=C/F,100.5 ± 0.7,16.0 ± 0.7
O=C1C/C1=C\Cl.S=C=C=CCl>>O=C1C=C1[C@H](Cl)[C@H](Cl)C=C=S,28.6 ± 0.8,-41.5 ± 0.8
O=C1C/C1=C\Cl.S=C=C=CCl>>ClC=C=C1SOC2=C(C2)C1Cl,34.6 ± 0.8,4.7 ± 0.8
O=C1C/C1=C\Cl.S=C=C=CCl>>Cl/C=C1\C[C@]12OSC#C[C@H]2Cl,38.1 ± 0.8,11.5 ± 0.8
C=C=O.FB(F)F>>O=C(F)CB(F)F,15.8 ± 0.5,0.9 ± 0.5
C=C=O.FB(F)F>>C=C(F)OB(F)F,27.1 ± 0.5,0.9 ± 0.5
C=C=O.FB(F)F>>F.O=C=CB(F)F,36.3 ± 0.5,18.6 ± 0.5
C=C=O.FB(F)F>>FCB(F)F.[C-]#[O+],50.5 ± 0.5,26.8 ± 0.5
C=CC/C=C/N(C)C.O=CO>>C=C/C=C\C(C(O)O)N(C)C,46.9 ± 0.8,-0.9 ± 0.8
C=CO.NC(=O)C=C=O>>NC(=O)/C=C(/O)CC=O,7.6 ± 0.6,-27.8 ± 0.6
C=CO.NC(=O)C=C=O>>NC1=CC(=O)C(O)CO1,27.3 ± 0.6,-24.5 ± 0.6
C=CO.NC(=O)C=C=O>>C=COC(N)(O)C=C=O,30.8 ± 0.6,6.9 ± 0.6
CS(=O)C=C=O.[SiH4]>>C[S+](/C=C/[O-])O[SiH3],17.9 ± 0.5,-35.4 ± 0.5
CS(=O)C=C=O.[SiH4]>>CS(=O)C([SiH3])C=O,30.5 ± 0.5,-29.1 ± 0.5